Lowest calculated barriers found (gas phase, no zero-point energy; reactants and products apart; closed-shell steps only; from a machine-learned potential)

reaction, barrier, reaction energy (kJ/mol)
CPC1(O)CNOC1 -> C/P=C1\CNOC1.O | 247 ± 2 | 48 ± 2
CPC1(O)CNOC1 -> CPC1=CONC1.O | 320 ± 3 | 29 ± 2
CPC1(O)CNOC1 -> CONCC(=O)PC | 383 ± 2 | 18 ± 2
CPC1(O)CNOC1 -> CP[C@H]1CON[C@H]1O | 397 ± 2 | -12 ± 2
CB(NN)O[C@]1(C)C[C@@H]1F -> C=C(F)C(C)OB(C)NN | 271 ± 3 | -46 ± 3
CB(NN)O[C@]1(C)C[C@@H]1F -> CB(NN)O/C(C)=C(/C)F | 275 ± 3 | -64 ± 3
CB(NN)O[C@]1(C)C[C@@H]1F -> CB(O)NN.CC1=CC1F | 313 ± 3 | 106 ± 3
CB(NN)O[C@]1(C)C[C@@H]1F -> C=C1CC1F.CB(O)NN | 356 ± 3 | 104 ± 3
C=NNC1=NCC1(C)C -> C=NNC(N=C)=C(C)C | 169 ± 3 | 18 ± 3
C=NNC1=NCC1(C)C -> C=NN/C=N/CC(=C)C | 299 ± 9 | 5 ± 3
C=NNC1=NCC1(C)C -> C#N.CC1(C)CN=C1N | 304 ± 3 | -62 ± 3
C=NNC1=NCC1(C)C -> C=NN=C=NCC(C)C | 372 ± 3 | 3 ± 3
CCC(C)(C)C(Br)(CO)OC -> Br.CCC(C)(C)/C(=C/O)OC | 142 ± 3 | 80 ± 3
CCC(F)(OC#N)C(C)C -> CCC(F)=C(C)C.N=C=O | 154 ± 3 | -8 ± 3
CCC(F)(OC#N)C(C)C -> C/C=C(\F)C(C)C.N#CO | 199 ± 3 | 96 ± 3
CCC(F)(OC#N)C(C)C -> CCC(F)(N=C=O)C(C)C | 203 ± 3 | -97 ± 3
CCC(F)(OC#N)C(C)C -> CCC(F)=C(C)C.N#CO | 213 ± 3 | 96 ± 3
CCC(F)(OC#N)C(C)C -> C/C=C(\OC#N)C(C)C.F | 268 ± 3 | 85 ± 3
CCC(F)(OC#N)C(C)C -> CC[C@]1(F)OC(=N)C[C@H]1C | 340 ± 3 | -97 ± 3
C=C(C=N)CO.S=NCCS -> [NH-]/C=C(\CO)C[N+](=S)CCS | 78 ± 9 | -13 ± 9
C=C(C=N)CO.S=NCCS -> CC(C=N)(CO)S/N=C\CS | 81 ± 9 | -159 ± 9
C/C=C(\CCC)CCO -> C=C(CC)CCC.C=O | 191 ± 2 | 86 ± 2
C/C=C(\CCC)CCO -> C=C/C(=C/C)CCC.O | 295 ± 2 | 38 ± 2
C/C=C(\CCC)CCO -> C=CC(=C)CCO.CC | 337 ± 8 | 87 ± 2
C/C=C(\CCC)CCO -> C/C=C/CCO.C=CC | 347 ± 8 | 102 ± 2
C/C=C(\CCC)CCO -> C/C=C(/C)CCC.C=O | 396 ± 2 | 81 ± 2
FCC1=NCOC1 -> FCc1cocn1.[H][H] | 229 ± 2 | 58 ± 2
FCC1=NCOC1 -> C=NC(C=O)CF | 271 ± 2 | 35 ± 2
FCC1=NCOC1 -> FC[C-]1COC=[NH+]1 | 302 ± 2 | 166 ± 2
FCC1=NCOC1 -> F/C=C1\COCN1 | 315 ± 2 | 44 ± 2